[3,3] sigmatropic shift, calculated (gas phase, electronic energies; closed-shell steps only)

barrier, reaction energy in kJ/mol
- S=NSC#COC1C=C1 → O=C=C(SN=S)C1C=C1: 51 ± 9, -168 ± 9
- C=C=C(CN=C)C(C)Cl → C=NCCC#CC(C)Cl: 136 ± 3, 6 ± 3
- C=C[C@H]1NC(=O)[C@H]1C#N → O=C1C=C=NC/C=C/N1: 198 ± 3, 138 ± 3
- C=C(C)[C@H]1NC(=O)[C@@H]1Cl → CC1=CN/C(=C\Cl)OC1: 251 ± 3, 41 ± 3
- C=C1OCC(=O)CC1=S → C=C1CC(=S)C(=O)CO1: 252 ± 3, 31 ± 3
- C#CC[C@H]1C(=O)N[C@@H]1COC → C=C=COC1=CC(COC)N1: 284 ± 3, 181 ± 3